Loss of methylamine: 4 computed examples (gas phase, no zero-point energy; products apart; closed-shell steps only; ±2 kJ/mol)

(barrier, reaction energy; kJ/mol)
- CNC(/C=N/O)C(C)C → CC(C)/C=C/N=O.CN: 269, +126
- C/N=C/C(C)NC → C=C/C=N/C.CN: 291, +74
- CNC(=N)CC(=S)ON → CN.N#CCC(=S)ON: 295, +78
- C=CC(C)(N)NC → C=CC(C)=N.CN: 230, +49